Calculated relative energies of isomers, kcal/mol (gas phase, no zero-point energy; best shapes found; from a machine-learned potential)

CO[C@](N)(Cl)[C@]1(N)CCCO1 < CCCOC(=N)C(N)(Cl)OC < C=CC[C@](N)(O)[C@@](N)(Cl)OC
0.0, 8.8 ± 0.8, 10.3 ± 0.8

C=C1CCSCC1=C < C=C1CS[C@H]2C[C@@]12C < C=C(C)C(=C)CC=S
0.0, 6.8 ± 0.6, 15.8 ± 0.6

C=C1OCOC1=N < C=C(C#N)OCO < CC(=C=N)OC=O < C=COCOC#N < C#CC(=N)OCO
0.0, 5.0 ± 0.5, 11.4 ± 0.5, 23.7 ± 0.5, 27.8 ± 0.5

CCCC(=C=C=O)CO < CCC/C(C#CO)=C\O < C[C@H]1C[C@@]1(C#CO)CO
0.0, 13.7 ± 0.4, 24.5 ± 0.4

C/C(=C/C=O)CCN < C[C@H]1C=CO[C@H]1CN < CC(/C=C\O)=C/CN < C=C(/C=C\O)CCN < C=C(C)/C=C\OCN < C[C@]1(/C=C\O)C[C@H]1N
0.0, 1.0 ± 0.6, 2.5 ± 0.6, 9.4 ± 0.6, 12.5 ± 0.6, 12.8 ± 0.6

CC(=N)C(SCF)C(C)=S < C=C(S)C(SCF)C(C)=N < C=C([S-])C(SCF)C(C)=[NH2+]
0.0, 2.4 ± 0.7, 17.6 ± 0.7